Computed reactions and barriers (gas phase, electronic energies; relative to the pair in contact; products in contact)

O=[C:1](F)C[C:3]#[CH:4].[Cl-:2] → [O-][C:1]1(F)C/[C:3]1=[CH:4]\[Cl:2] (two become one): formed C1–C3, Cl2–C4; barrier 174 ± 2 kJ/mol, ΔE = +168 ± 2 kJ/mol

C#[C:4][CH2:1][C:2](=O)F.[Cl-:3] → C#[C:4][C:2]([O-])(F)[CH2:1][Cl:3] (two become one): broken C1–C4; formed C1–Cl3, C2–C4; barrier 228 ± 2 kJ/mol, ΔE = +130 ± 2 kJ/mol

O=[C:1](CC#[CH:3])[F:4].[Cl-:2] → O=[C:1](CC#[C-:3])[Cl:2].[FH:4] (exchange): broken C1–F4, C3–H5; formed C1–Cl2, H5–F4; barrier 307 ± 2 kJ/mol, ΔE = +106 ± 2 kJ/mol

---

C[C:1](=O)CCOO.[O-][N+]([O-])=[CH2:2] → C[C:1]([O-])(CCOO)[CH2:2][N+](=O)[O-] (addition): formed C1–C2; barrier 54 ± 3 kJ/mol, ΔE = +42 ± 3 kJ/mol

CC(=O)CC[O:1][OH:2].[O-][N+]([O-])=[CH2:3] → CC(=O)CC[OH:1].O=[N+]([O-])[CH2:3][O-:2] (exchange): broken O1–O2, O2–H4; formed O1–H4, O2–C3; barrier 96 ± 3 kJ/mol, ΔE = -271 ± 3 kJ/mol

C=[N+]([O-])[O-].CC(=O)C[CH2:1][O:2][OH:3] → C=[N+]([O-])[O-].CC(=O)C[CH:1]([OH:2])[OH:3] (exchange): broken C1–H4, O2–O3; formed C1–O3, O2–H4; barrier 142 ± 3 kJ/mol, ΔE = -306 ± 3 kJ/mol

C[C:1](CCOO)=[O:2].[O-][N+:4](=[CH2:3])[O-:5] → C[C:1](CCOO)=[O:5].O=[N:4][CH2:3][O-:2] (exchange): broken C1–O2, N4–O5; formed C1–O5, O2–C3; barrier 143 ± 3 kJ/mol, ΔE = -4 ± 3 kJ/mol

C[C:1](CCOO)=[O:2].[O-][N+:4](=[CH2:3])[O-:5] → C[C:1](CCOO)([O:2][CH2:3][N:4]=O)[O-:5] (two become one): broken N4–O5; formed C1–O5, O2–C3; barrier 196 ± 3 kJ/mol, ΔE = +24 ± 3 kJ/mol

CC(=O)C[CH2:1][O:2]O.[O-][N+]([O-])=[CH2:3] → CC(=O)C[CH2-:1].O=[N+]([O-])[CH2:3][O:2]O (substitution at oxygen): broken C1–O2; formed O2–C3; barrier 341 ± 9 kJ/mol, ΔE = +208 ± 9 kJ/mol

---

C[C:1]#[C:2][O-].C[OH:3] → C/[CH:1]=[C:2](\[O-])[O:3]C (addition): broken H4–O3; formed C1–H4, C2–O3; barrier 80 ± 1 kJ/mol, ΔE = -78 ± 1 kJ/mol

CC#[C:1][O-:2].O[CH3:3] → C/[C-]=[C:1](/[OH:2])[CH2:3]O (addition): broken C3–H4; formed C1–C3, O2–H4; barrier 309 ± 1 kJ/mol, ΔE = +112 ± 1 kJ/mol

C[C:1]#C[O-:2].O[CH3:3] → C/[C:1](=[C-]/[OH:2])[CH2:3]O (addition): broken C3–H4; formed C1–C3, O2–H4; barrier 314 ± 1 kJ/mol, ΔE = +68 ± 1 kJ/mol

C[C:1]#C[O-].[CH3:2][OH:3] → C[C:1](=C=O)[CH3:2].[OH-:3] (substitution at carbon): broken C2–O3; formed C1–C2; barrier 315 ± 2 kJ/mol, ΔE = +23 ± 1 kJ/mol

---

N#C/[C-:2]=[CH:1]\[SiH3].[NH3:3] → N#C/[CH:2]=[C-:1]\[SiH3].[NH3:3] (exchange): broken C1–H4, N3–H5; formed C2–H5, H4–N3; barrier 89 ± 2 kJ/mol, ΔE = +15 ± 2 kJ/mol